Computed reactions and their energies (gas phase, no zero-point energy; products apart; closed-shell steps only; machine-learned potential, ±0.7 kcal/mol)

reactant: CC1([SiH2]C(N)=O)CO1
product: CC1([SiH2]C(=N)O)CO1
reaction energy: +11.0 kcal/mol

reactant: CC1([SiH2]C(N)=O)CO1
product: CC(C=O)[SiH2]C(N)=O
reaction energy: -24.1 kcal/mol

reactant: CC1([SiH2]C(N)=O)CO1
product: CC1(/[SiH]=C(\N)O)CO1
reaction energy: +32.5 kcal/mol

reactant: CC1([SiH2]C(N)=O)CO1
product: C=C(CO)[SiH2]C(N)=O
reaction energy: -11.2 kcal/mol

reactant: ON1CCC=C1C(O)(F)F
product: F.O=C(F)C1=CCCN1O
reaction energy: +3.3 kcal/mol

reactant: ON1CCC=C1C(O)(F)F
product: F.O=[N+]1CCC/C1=C(\[O-])F
reaction energy: -0.3 kcal/mol

reactant: ON1CCC=C1C(O)(F)F
product: O.OC(F)(F)C1=NCC=C1
reaction energy: -31.3 kcal/mol

reactant: ON1CCC=C1C(O)(F)F
product: OC1CCN=C1C(O)(F)F
reaction energy: -38.6 kcal/mol

reactant: ON1CCC=C1C(O)(F)F
product: O.OC(F)(F)C1=CCC=N1
reaction energy: -27.6 kcal/mol

reactant: ON1CCC=C1C(O)(F)F
product: OC(F)(F)[C@]1(O)[C@H]2CCN21
reaction energy: -0.2 kcal/mol

reactant: ON1CCC=C1C(O)(F)F
product: [O-][N+]1=C(C(O)(F)F)CCC1
reaction energy: -9.8 kcal/mol

reactant: ON1CCC=C1C(O)(F)F
product: C=C/C(=N\CO)C(O)(F)F
reaction energy: -18.7 kcal/mol